Calculated reactions, lowest barriers found (gas phase, no zero-point energy; products apart; ±3 kJ/mol)

Reactions of NO[C@H]1CC[C@@](O)(Br)OCP1

| product | barrier (kJ/mol) | reaction energy (kJ/mol) | kind |
|---|---|---|---|
| Br.NOC1CCC(=O)OCP1 | 95 | 22 | loss of hydrogen bromide |
| OC1(Br)CCC=PCO1.[NH3+][O-] | 147 | 171 |  |
| NOC(CCC(=O)Br)PCO | 187 | 6 |  |
| NO.OC1(Br)CCC=PCO1 | 221 | 68 |  |
| CCC(ON)PCOC(=O)Br | 399 | -11 |  |